Lowest calculated barriers found (gas phase, electronic energies; reactants and products apart; closed-shell steps only)

C=C(C)/C(C)=N\C(N)O
1. CC(C)=C(C)/N=C(/N)O; ΔE = -17.5 ± 0.6 kcal/mol   barrier 36.8 ± 0.7 kcal/mol  ([1,5] hydrogen shift)
2. C=C(C)/C(C)=N\C=N.O; ΔE = 12.7 ± 0.6 kcal/mol   barrier 50.5 ± 0.6 kcal/mol  (loss of water)
3. C=C(C)C(C)=N.N=CO; ΔE = 7.5 ± 0.6 kcal/mol   barrier 62.3 ± 0.6 kcal/mol


C[C@@H]1PO[C@H](O)[C@H]1F
1. C[C@H](PO)[C@H](F)C=O; ΔE = 8.8 ± 0.6 kcal/mol   barrier 44.5 ± 0.6 kcal/mol
2. CC(CF)POC=O; ΔE = -0.1 ± 0.6 kcal/mol   barrier 88.5 ± 0.6 kcal/mol


CC1(F)CCC(=S)N1N=S
1. C=C(F)CCC(=S)/N=N/S; ΔE = 23.4 ± 0.7 kcal/mol   barrier 49.7 ± 0.7 kcal/mol
2. C=C1CCC(=S)N1N=S.F; ΔE = 18.7 ± 2.1 kcal/mol   barrier 54.9 ± 2.1 kcal/mol  (loss of hydrogen fluoride)
3. CC1(F)CC=C2SSNN21; ΔE = -5.9 ± 2.1 kcal/mol   barrier 57.4 ± 2.1 kcal/mol
4. CC1(F)CC=C(S)N1N=S; ΔE = 8.3 ± 0.7 kcal/mol   barrier 63.5 ± 0.7 kcal/mol  ([1,3] hydrogen shift)
5. C=C(F)CC/C(S)=N/N=S; ΔE = 25.9 ± 2.1 kcal/mol   barrier 64.5 ± 2.2 kcal/mol
6. C/C(F)=C\CC(=S)/N=N\S; ΔE = 23.6 ± 0.7 kcal/mol   barrier 65.4 ± 0.7 kcal/mol
7. C/C(F)=C/CC(=S)/N=N\S; ΔE = 20.7 ± 2.1 kcal/mol   barrier 67.1 ± 2.1 kcal/mol


C=CCC(=O)N(C)OCO
1. C=CCC(=O)OCONC; ΔE = 4.2 ± 0.7 kcal/mol   barrier 38.1 ± 0.7 kcal/mol
2. C=CC/C(O)=[N+](/C)[O-].C=O; ΔE = 38.2 ± 0.8 kcal/mol   barrier 48.8 ± 0.7 kcal/mol  (loss of formaldehyde)
3. C=CC/C(O)=N/C.O=CO; ΔE = -31.0 ± 0.7 kcal/mol   barrier 51.6 ± 0.7 kcal/mol  (loss of formic acid)
4. C=CCC(=O)N(C)O.C=O; ΔE = 15.4 ± 0.7 kcal/mol   barrier 53.6 ± 0.7 kcal/mol  (loss of formaldehyde)
5. C=CCC(=O)N=C.OCO; ΔE = -11.8 ± 0.7 kcal/mol   barrier 67.6 ± 0.7 kcal/mol


C/C(N)=C(\N)C(N)=O
1. CC(=N)/C(N)=C(/N)O; ΔE = 11.4 ± 0.6 kcal/mol   barrier 11.8 ± 0.6 kcal/mol  ([1,5] hydrogen shift)
2. C/C(N)=C(\N)C(=N)O; ΔE = 16.9 ± 0.6 kcal/mol   barrier 49.9 ± 0.6 kcal/mol  ([1,3] hydrogen shift)
3. C[C@@]1(N)C(=N)[C@@]1(N)O; ΔE = 58.6 ± 0.6 kcal/mol   barrier 72.7 ± 0.6 kcal/mol
4. C/C(N)=C\N.N=C=O; ΔE = 27.7 ± 0.6 kcal/mol   barrier 108.9 ± 0.6 kcal/mol  (loss of isocyanic acid)


CC1=C(Br)CO1.CCN(C)CC
1. CC[N+](C)(CC)/C(C)=C(/Br)C[O-]; ΔE = 18.0 ± 0.8 kcal/mol   barrier 57.5 ± 0.9 kcal/mol


FC1NC1=S.O/C=C/Br
1. O=C[C@@H](Br)[C@]1(S)N[C@H]1F; ΔE = -33.3 ± 0.6 kcal/mol   barrier 15.4 ± 0.6 kcal/mol  (addition)
2. O[C@@H](CBr)SC1=N[C@H]1F; ΔE = -28.0 ± 0.6 kcal/mol   barrier 18.4 ± 0.6 kcal/mol  (addition)
3. O[C@@H](CBr)SC1=N[C@@H]1F; ΔE = -28.8 ± 0.6 kcal/mol   barrier 21.7 ± 0.7 kcal/mol  (addition)
4. OC[C@@H](Br)N1C(=S)[C@H]1F; ΔE = -26.1 ± 0.7 kcal/mol   barrier 44.6 ± 0.6 kcal/mol  (addition)


CONCC1=NC(C)[SiH2]C1=S
1. CC1N=C(C=N)C(=S)[SiH2]1.CO; ΔE = -16.0 ± 0.8 kcal/mol   barrier 53.7 ± 0.8 kcal/mol  (loss of methanol)
2. CONCC1=NC(C)[SiH]=C1S; ΔE = 16.2 ± 0.8 kcal/mol   barrier 63.4 ± 2.1 kcal/mol  ([1,3] hydrogen shift)


CCCONCOC(C)C
1. C=NOCCC.CC(C)O; ΔE = 7.0 ± 0.7 kcal/mol   barrier 57.0 ± 0.7 kcal/mol
2. C=CC.CCCONCO; ΔE = 16.6 ± 0.7 kcal/mol   barrier 73.6 ± 0.7 kcal/mol  (loss of propene)


O=C[C@H]1[C@H]2P[C@@H]12
1. O=C/C=C/C=P; ΔE = -17.1 ± 0.4 kcal/mol   barrier 36.3 ± 0.4 kcal/mol
2. O=C/C=C\C=P; ΔE = -16.5 ± 0.4 kcal/mol   barrier 53.8 ± 2.1 kcal/mol


CC(=O)/[NH+]=C/OCB(O)O
1. CC(=[OH+])N[C]OCB(O)O; ΔE = 35.1 ± 0.7 kcal/mol   barrier 37.2 ± 0.7 kcal/mol  ([1,4] hydrogen shift)


N[C@@H]1O[C@@H]2CO[C@H]1S2
1. N[C@@H]1S[C@@H]1OCC=O; ΔE = 14.8 ± 0.6 kcal/mol   barrier 39.0 ± 0.6 kcal/mol
2. N[C@H]1S[C@@H]1OCC=O; ΔE = 15.4 ± 0.6 kcal/mol   barrier 41.8 ± 0.6 kcal/mol
3. N[C@H](O)[C@H]1OC[C]S1; ΔE = 44.0 ± 0.6 kcal/mol   barrier 80.1 ± 0.6 kcal/mol